Calculated relative energies of isomers, kcal/mol (gas phase, electronic energies; best shapes found; machine-learned potential, ±0.6 kcal/mol)

C[C@H]1CC(=N)[C@@H](O)CN1  0.0
C[C@H]1C=C(N)[C@@H](O)CN1  1.4
CNC(C)/C=C(/N)C=O  15.8
CC(C=C=N)NC[CH-][OH2+]  108.0

CN1CC(=N)CC1(C)F  0.0
CN(C)C(C)(F)CC#N  4.6
C=C(F)CC(=N)CNC  24.0